Calculated start, saddle point and product (gas phase, electronic energies; from a machine-learned potential, ±0.06 eV)

NNC1=C[C@@H]2C(=S)[C@H]12 → NNC1=CC(=S)C=C1 (ring opening)

Reactant (Å):
N -0.97 -2.19 0.91
N -0.85 -1.43 -0.28
C 0.04 -0.40 -0.29
C 1.07 -0.00 0.49
C 1.22 1.32 -0.24
C -0.07 2.02 -0.25
S -0.91 3.33 0.11
C 0.02 0.84 -1.14
H -0.83 -1.58 1.71
H -0.24 -2.88 0.92
H -1.74 -1.24 -0.69
H 1.43 -0.30 1.46
H 2.13 1.79 -0.58
H -0.08 0.91 -2.22

Transition state (Å), 0.28 eV above it:
N -0.62 -2.49 0.64
N -0.78 -1.45 -0.28
C -0.11 -0.29 -0.14
C 0.94 0.09 0.62
C 1.07 1.50 0.17
C -0.12 2.16 -0.27
S -0.49 3.74 -0.57
C -0.49 0.94 -0.92
H -0.55 -2.10 1.57
H 0.25 -2.97 0.44
H -1.68 -1.43 -0.74
H 1.51 -0.40 1.38
H 2.02 1.98 -0.01
H -0.73 0.93 -1.98

Product (Å), at -2.40 eV:
N -0.39 -2.47 0.54
N -0.68 -1.48 -0.41
C -0.26 -0.19 -0.28
C 0.93 0.18 0.54
C 1.11 1.51 0.41
C 0.05 2.04 -0.50
S -0.09 3.61 -0.92
C -0.77 0.92 -0.89
H -0.45 -2.10 1.48
H 0.55 -2.82 0.39
H -1.56 -1.63 -0.87
H 1.53 -0.51 1.11
H 1.87 2.13 0.85
H -1.62 0.99 -1.54

Bond lengths, start to saddle to product (Å; atoms in order): C5–C8 1.58, 1.98, 2.35